Easiest reactions found, calculated (electronic energies, gas phase; products apart; closed-shell steps only; machine-learned potential, ±0.6 kcal/mol)

reaction, barrier, reaction energy (kcal/mol)
C[C@H](O)[C@H]1CNCO1>>C=NC[C@@H](O)[C@H](C)O,56.8,7.8
C[C@H](O)[C@H]1CNCO1>>C=CC1CNCO1.O,76.3,17.1
C[C@H](O)[C@H]1CNCO1>>C/C(O)=C/CNCO,79.6,6.1
C[C@H](O)[C@H]1CNCO1>>CC(O)[C-]1C[NH2+]CO1,84.5,71.9
C[C@H](O)[C@H]1CNCO1>>CC(O)/C=C/NCO,87.8,6.3
C[C@H](O)[C@H]1CNCO1>>C=NC.CC(O)C=O,93.1,24.2
C[C@H](O)[C@H]1CNCO1>>C[C@H](O)[C@H]1C=NCO1.[H][H],108.2,27.1